Loss of hydrogen sulfide: 12 computed examples (gas phase, no zero-point energy; products apart; closed-shell steps only; from a machine-learned potential)

reaction energy, barrier in kcal/mol
CC(C)C(N)(S)NO | CC(C)C(=N)NO.S | 8 ± 1 | 33 ± 1
C=C=CCC(S)CN | C=C=C/C=C/CN.S | 18 ± 1 | 68 ± 1
C=NSC(C)C(C)=C=C(P)S | C=NSC(C)C(C)=C=C=P.S | 21 ± 1 | 64 ± 2
C=C(OC)N(CF)C(N)S | C=C(OC)N(C=N)CF.S | 10 ± 1 | 37 ± 1
C=NSC(C)C(C)=C=C(P)S | C=NSC(C)C(=C)C#CP.S | 20 ± 1 | 60 ± 1
OCCC1(S)CC1 | OCCC1=CC1.S | 44 ± 1 | 82 ± 2
C/C(=C/Br)CC(C)(O)S | CC(=C/Br)/C=C(\C)O.S | 18 ± 1 | 60 ± 1
C/C(=C/Br)CC(C)(O)S | CC(=O)C/C(C)=C\Br.S | 8 ± 1 | 45 ± 1
C=C(S)S | C=C=S.S | 20 ± 1 | 45 ± 1
CC(S)=C(N)N | C=C=C(N)N.S | 41 ± 1 | 86 ± 1
N#COCC(N)(S)CO | N#CO/C=C(\N)CO.S | 18 ± 1 | 53 ± 1
C=C(C)C(=O)N(C)NCS | C=NN(C)C(=O)C(=C)C.S | 13 ± 1 | 49 ± 1